Computed reactions, easiest found (gas phase, no zero-point energy; products apart; closed-shell steps only; machine-learned potential)

reactant: N#CC[C@@H]1CC[C@@H](C(F)F)C1=O
product: F.N#CCC1CC/C(=C\F)C1=O
barrier: 64.5 ± 0.8 kcal/mol
reaction energy: +18.0 ± 0.8 kcal/mol

reactant: N#CC[C@@H]1CC[C@@H](C(F)F)C1=O
product: N#C/C=C/CCC(C=O)C(F)F
barrier: 89.2 ± 0.8 kcal/mol
reaction energy: +25.2 ± 0.8 kcal/mol

reactant: N#CC[C@@H]1CC[C@@H](C(F)F)C1=O
product: C=CC(CC#N)C(=O)CC(F)F
barrier: 90.7 ± 2.2 kcal/mol
reaction energy: +19.9 ± 0.8 kcal/mol

reactant: N#CC[C@@H]1CC[C@@H](C(F)F)C1=O
product: N#CCC(C=O)C/C=C/C(F)F
barrier: 92.8 ± 0.9 kcal/mol
reaction energy: +26.7 ± 0.8 kcal/mol

reactant: N#CC[C@@H]1CC[C@@H](C(F)F)C1=O
product: N=C=C[C@@H]1CC[C@@H](C(F)F)C1=O
barrier: 93.6 ± 0.8 kcal/mol
reaction energy: +27.0 ± 0.8 kcal/mol

reactant: N#CC[C@@H]1CC[C@@H](C(F)F)C1=O
product: N=C1C[C@@]12CC[C@@H](C(F)F)C2=O
barrier: 96.7 ± 0.8 kcal/mol
reaction energy: +36.8 ± 0.8 kcal/mol

reactant: N#CC[C@@H]1CC[C@@H](C(F)F)C1=O
product: C=C=N.O=C1C=CCC1C(F)F
barrier: 139.1 ± 2.2 kcal/mol
reaction energy: +45.3 ± 0.8 kcal/mol

reactant: C#C[C@@H]1CC[C@@H](OC(F)(F)F)C1=O
product: FC(F)(F)OC1CCc2ccoc21
barrier: 66.6 ± 0.9 kcal/mol
reaction energy: -26.1 ± 0.9 kcal/mol

reactant: C#C[C@@H]1CC[C@@H](OC(F)(F)F)C1=O
product: FC(F)(F)O[C@@H]1CCC2=C=CO[C@H]21
barrier: 69.4 ± 0.9 kcal/mol
reaction energy: +38.3 ± 0.9 kcal/mol

reactant: CNC1NCC=C1F
product: CN.FC1=CCN=C1
barrier: 53.2 ± 0.6 kcal/mol
reaction energy: +9.1 ± 0.6 kcal/mol

reactant: CNC1NCC=C1F
product: C/N=C/C(F)=C\CN
barrier: 56.2 ± 0.6 kcal/mol
reaction energy: +5.5 ± 0.6 kcal/mol

reactant: CNC1NCC=C1F
product: CN.Fc1cc[nH]c1
barrier: 59.3 ± 0.6 kcal/mol
reaction energy: -3.3 ± 0.6 kcal/mol

reactant: CNC1NCC=C1F
product: C=N.FC1=CNCC1
barrier: 60.0 ± 0.6 kcal/mol
reaction energy: +19.6 ± 0.6 kcal/mol

reactant: CNC1NCC=C1F
product: C/N=C1/C=CCN1.F
barrier: 64.0 ± 0.6 kcal/mol
reaction energy: -9.8 ± 0.6 kcal/mol

reactant: CNC1NCC=C1F
product: C/N=C/NC/C=C/F
barrier: 64.4 ± 0.6 kcal/mol
reaction energy: +1.8 ± 0.6 kcal/mol

reactant: CNC1NCC=C1F
product: C=CC(F)C(=N)NC
barrier: 73.2 ± 2.1 kcal/mol
reaction energy: -7.2 ± 0.6 kcal/mol